Reactions found by calculation (electronic energies, gas phase; reactants and products apart; from a machine-learned potential)

C[C@@H](S[C@:1]1(Br)N=C[CH2:2]1)P(C)Cl>>CC(S/[C:1](Br)=N\C=[CH2:2])P(C)Cl
broken C1-C2
Ea = 148 ± 3 kJ/mol; energy change -32 ± 3 kJ/mol

CP(Cl)[C@@H:1](C)[S:2][C@@:3]1(Br)C[CH:4]=N1>>Br[C:3]1=N[CH2:4]C1.CP(Cl)[C:1](C)=[S:2]
broken C1-H5, S2-C3; formed C4-H5
Ea = 177 ± 3 kJ/mol; energy change 69 ± 3 kJ/mol

C[C@@H](S[C@@:1]1(Br)[CH2:2][CH:3]=[N:4]1)P(C)Cl>>CC(S[C:1](Br)=[CH2:2])P(C)Cl.[CH:3]#[N:4]
broken C1-N4, C2-C3
Ea = 196 ± 9 kJ/mol; energy change 9 ± 3 kJ/mol

C[C@@H](S[C@:1]1([Br:2])N=C[CH2:3]1)P(C)Cl>>CC(S[C:1]1=[CH:3]C=N1)P(C)Cl.[BrH:2]
broken C1-Br2, C3-H4; formed Br2-H4
Ea = 211 ± 3 kJ/mol; energy change 197 ± 3 kJ/mol

C[C@@H](S[C@@]1(Br)CC=N1)[P:1]([CH3:2])[Cl:3]>>C[C@@H](S[C@@]1(Br)CC=N1)[P:1]=[CH2:2].[ClH:3]
broken P1-Cl3, C2-H4; formed Cl3-H4
Ea = 252 ± 3 kJ/mol; energy change 177 ± 3 kJ/mol

* * *

Br[C:1]#[C:2]C1CS1.COCC(=[O:3])[SH:4]>>COCC([O:3]/[C:2](C1CS1)=[CH:1]/Br)=[S:4]
broken S4-H5; formed C1-H5, C2-O3
Ea = 136 ± 4 kJ/mol; energy change -115 ± 4 kJ/mol

Br[C:1]#[C:2]C1CS1.CO[CH2:3]C(S)=[O:4]>>CO/[CH:3]=C(\S)[O:4]/[C:2](C1CS1)=[CH:1]/Br
broken C3-H5; formed C1-H5, C2-O4
Ea = 164 ± 4 kJ/mol; energy change -77 ± 4 kJ/mol

Br[C:1]#C[CH:2]1C[S:3]1.COC[C:4](S)=[O:5]>>COC[C:4]1(S)[S:3]C[CH:2]=C=[C:1](Br)[O:5]1
broken C2-S3; formed C1-O5, S3-C4
Ea = 175 ± 4 kJ/mol; energy change -13 ± 4 kJ/mol